Computed reactions, easiest found (gas phase, electronic energies; products apart; ±2 kJ/mol)

CN(C)CC(=O)/N=C/C(C)(C)C

| product | barrier (kJ/mol) | reaction energy (kJ/mol) |
|---|---|---|
| CN(C)C/C(O)=N/C1CC1(C)C | 195 | 71 |
| CN(C)/C=C(O)\N=C\C(C)(C)C | 299 | 58 |

C=NC(=O)CCCO

| product | barrier (kJ/mol) | reaction energy (kJ/mol) |
|---|---|---|
| C=NC1(O)CCCO1 | 161 | 2 |
| C=N.O=C1CCCO1 | 179 | 7 |
| C=CCO.CN=C=O | 216 | 57 |
| C=N/C(O)=C/CCO | 318 | 65 |
| C=NC(=O)CC.C=O | 404 | 85 |